Computed reactions, easiest found (gas phase, no zero-point energy; reactants and products apart; closed-shell steps only; machine-learned potential)

Reactions of C=C1/C(=N\O)C=NC1C=O
  CC1=C(N=O)C=NC1C=O   activation energy 160 ± 3 kJ/mol, energy change 48 ± 9 kJ/mol

---

Reactions of CCCOCNO
  C=NO.CCCO   activation energy 244 ± 2 kJ/mol, energy change 29 ± 2 kJ/mol
  CCCOC=N.O   activation energy 263 ± 2 kJ/mol, energy change -154 ± 2 kJ/mol
  CCCONCO   activation energy 309 ± 2 kJ/mol, energy change -15 ± 2 kJ/mol
  C=CC.OCNO   activation energy 312 ± 2 kJ/mol, energy change 54 ± 2 kJ/mol

---

Reactions of COC/C=C(/C)C=O
  CO/C=C/C(C)=C\O   activation energy 135 ± 1 kJ/mol, energy change 6 ± 1 kJ/mol
  C=CC(C)C=O.C=O   activation energy 218 ± 1 kJ/mol, energy change 51 ± 1 kJ/mol
  COC1CC(C)=CO1   activation energy 230 ± 1 kJ/mol, energy change -40 ± 1 kJ/mol
  CO/C=C/C(C)C=O   activation energy 267 ± 1 kJ/mol, energy change -5 ± 1 kJ/mol
  C=CC(C)=C=O.CO   activation energy 335 ± 8 kJ/mol, energy change 59 ± 1 kJ/mol
  C/C=C/COC.[C-]#[O+]   activation energy 394 ± 2 kJ/mol, energy change 10 ± 1 kJ/mol

---

Reactions of C1CNSSC1.COCC(O)=S
  COC[C@@](O)(S)[C@H]1CNSSC1   activation energy 318 ± 4 kJ/mol, energy change -20 ± 4 kJ/mol

---

Reactions of COC(C)(C=S)CO
  C=O.CO/C(C)=C\S   activation energy 149 ± 2 kJ/mol, energy change 73 ± 2 kJ/mol
  CO[C@@]1(C)CO[C@@H]1S   activation energy 175 ± 2 kJ/mol, energy change 29 ± 2 kJ/mol
  C/C(=C\S)CO.C=O   activation energy 177 ± 2 kJ/mol, energy change 42 ± 2 kJ/mol
  C=C(C=S)CO.CO   activation energy 271 ± 2 kJ/mol, energy change 55 ± 2 kJ/mol

---

Reactions of CN1N=CC2=C1C2F.S=C=C1OCP1
  C[N+]1=C(/C([S-])=C2\OCP2)/C(=C/F)C=N1   activation energy 18 ± 4 kJ/mol, energy change -317 ± 9 kJ/mol
  CN1N=C[C@@H]2[C@@H](F)[C@@]21C(=S)C1=PCO1   activation energy 34 ± 4 kJ/mol, energy change -292 ± 4 kJ/mol

---

Reactions of CCCCPCC(C)(N)N
  CCCCPCC(C)=N.N   activation energy 244 ± 3 kJ/mol, energy change 48 ± 3 kJ/mol
  C=C(N)N.CCCCPC   activation energy 283 ± 3 kJ/mol, energy change 71 ± 3 kJ/mol
  CCC(C)PCC(C)(N)N   activation energy 520 ± 9 kJ/mol, energy change 0 ± 3 kJ/mol

---

Reactions of Cn1cc[nH]o[nH]1
  C/[N+](=C/C=N)N[O-]   activation energy 56 ± 2 kJ/mol, energy change -11 ± 2 kJ/mol

---

Reactions of C[C@@]1(F)[C@H]2C=N[C@]1(Cl)CC2
  C=C.CC1(F)C=CN=C1Cl   activation energy 223 ± 3 kJ/mol, energy change 171 ± 3 kJ/mol
  C=C1[C@H]2C=N[C@]1(Cl)CC2.F   activation energy 270 ± 3 kJ/mol, energy change 88 ± 3 kJ/mol
  [C-]#[N+][C@]1(Cl)CCC[C@@]1(C)F   activation energy 331 ± 3 kJ/mol, energy change 55 ± 3 kJ/mol
  C=C[C@@]1(Cl)NC=C[C@@]1(C)F   activation energy 343 ± 3 kJ/mol, energy change 62 ± 3 kJ/mol
  C=C(F)C1CCC(Cl)=NC1   activation energy 351 ± 9 kJ/mol, energy change 33 ± 3 kJ/mol
  C=C(F)C1(Cl)CCC=CN1   activation energy 360 ± 3 kJ/mol, energy change 44 ± 3 kJ/mol

---

Reactions of COC12CCN=C1C2
  [C-]#[N+]CCC(=C)OC   activation energy 51 ± 2 kJ/mol, energy change -167 ± 2 kJ/mol

---

Reactions of C=C(F)C1=CNC1
  C=C(F)C(=C)C=N   activation energy 122 ± 2 kJ/mol, energy change -77 ± 2 kJ/mol
  FC1=C2CNC2C1   activation energy 227 ± 2 kJ/mol, energy change 144 ± 2 kJ/mol
  C/C(F)=C1/C=NC1   activation energy 341 ± 2 kJ/mol, energy change -23 ± 2 kJ/mol
  C/C(F)=C1\C=NC1   activation energy 345 ± 2 kJ/mol, energy change -23 ± 2 kJ/mol

---

Reactions of C=C1[C@@H]2C(=S)[C@H]12.C=COCCC
  CCCO[C@@H]1CC(=S)[C@@H]2C=C2C1   activation energy 119 ± 4 kJ/mol, energy change -157 ± 4 kJ/mol